Lowest calculated barriers found (gas phase, no zero-point energy; relative to separate molecules; ±2 kJ/mol)

Start: CC(=O)OC1CO1.[SiH4]

| product | barrier (kJ/mol) | reaction energy (kJ/mol) |
|---|---|---|
| CC(=O)OCCO[SiH3] | 201 | -258 |